Lowest calculated barriers found (gas phase, no zero-point energy; products apart; closed-shell steps only; machine-learned potential, ±0.5 kcal/mol)

reaction, barrier, reaction energy (kcal/mol)
CNCCCC(C)(N)NC >> C=CCC(C)(N)NC.CN  71.0  18.0
CNCCCC(C)(N)NC >> C.CNCCCC(=N)NC  80.8  4.2
CNCCCC(C)(N)NC >> C/N=C(/C)N.CCCNC  83.6  6.8
CNCCCC(C)(N)NC >> C=N.CNCCC[C-](C)[NH3+]  90.6  85.6
COCC#CC1=CNCC1 >> C=C=CC1=CNCC1.C=O  50.7  8.3
CC(O)(C=O)CN >> C/C(O)=C/O.C=N  44.0  32.6
CC(O)(C=O)CN >> C/C(O)=C\O.C=N  51.2  37.4
CC(O)(C=O)CN >> C[C@@]1(CN)O[C@H]1O  54.9  18.4
CC(O)(C=O)CN >> C[C@@]1(O)CN[C@H]1O  55.0  14.4
CC(O)(C=O)CN >> CC(=O)CN.[C-]#[O+].[H][H]  69.3  26.1
CC(O)(C=O)CN >> C=C(C=O)CN.O  71.6  16.3
CC(O)(C=O)CN >> CC(O)([C]O)CN  73.0  51.0
CC(O)(C=O)CN >> C/C(C=O)=C/N.O  75.3  3.9
CC(O)(C=O)CN >> C.NCC(=O)C=O  101.4  17.1